Computed reactions, easiest found (gas phase, no zero-point energy; products apart; closed-shell steps only; from a machine-learned potential)

{"reactant": "CCC(C)C(F)=C=C=CBr", "reactions_kj_mol": [{"product": "C/C=C(\\F)C=C=CBr.C=C", "reaction_energy": 64, "barrier": 238, "error": 3, "type": "loss of ethylene"}, {"product": "CC/C(C)=C(\\F)C#CCBr", "reaction_energy": -50, "barrier": 260, "error": 3, "type": "[1,5] hydrogen shift"}, {"product": "CCC(C)=C=C=C=CBr.F", "reaction_energy": 70, "barrier": 306, "error": 3, "type": "loss of hydrogen fluoride"}, {"product": "C[C@H]1[C@@H](C)[C@@]1(F)C#CCBr", "reaction_energy": -5, "barrier": 311, "error": 3}]}


{"reactant": "CO[C@H]1CCC[C@@H](F)C1", "reactions_kj_mol": [{"product": "COC1CC=CCC1.F", "reaction_energy": 62, "barrier": 258, "error": 3, "type": "loss of hydrogen fluoride"}, {"product": "CO.FC1CC=CCC1", "reaction_energy": 71, "barrier": 307, "error": 3, "type": "loss of methanol"}]}


{"reactant": "OPC(S)(Cl)CCS", "reactions_kj_mol": [{"product": "Cl.OPC(=S)CCS", "reaction_energy": 42, "barrier": 149, "error": 2, "type": "loss of hydrogen chloride"}, {"product": "Cl.O/P=C(\\S)CCS", "reaction_energy": 31, "barrier": 180, "error": 3, "type": "loss of hydrogen chloride"}, {"product": "OP[C-](CCS)[SH+]Cl", "reaction_energy": 127, "barrier": 190, "error": 2, "type": "[1,2] shift of a group"}, {"product": "CCS.OPC(=S)Cl", "reaction_energy": 78, "barrier": 363, "error": 2}, {"product": "C=S.CC(S)(Cl)PO", "reaction_energy": 106, "barrier": 380, "error": 9}]}


{"reactant": "[BH3-]/[NH+]=C/OC(C)=O", "reactions_kj_mol": [{"product": "BNCOC(C)=O", "reaction_energy": -139, "barrier": 113, "error": 2, "type": "[1,3] hydrogen shift"}, {"product": "BNC=O.CC=O", "reaction_energy": -39, "barrier": 180, "error": 2, "type": "loss of acetaldehyde"}, {"product": "C=C=O.[BH3-][NH2+]C=O", "reaction_energy": 133, "barrier": 225, "error": 2, "type": "loss of ketene"}, {"product": "[BH3-]/[NH+]=C/OC(=C)O", "reaction_energy": 105, "barrier": 324, "error": 2, "type": "[1,3] hydrogen shift"}]}


{"reactant": "C/C=C(/[C@@H](S)CC)[C@H](N)Cl", "reactions_kj_mol": [{"product": "C/C=C(\\C=N)C(S)CC.Cl", "reaction_energy": 69, "barrier": 109, "error": 3, "type": "loss of hydrogen chloride"}, {"product": "CC[C@@H]1S[C@@]1(CC)[C@H](N)Cl", "reaction_energy": -22, "barrier": 229, "error": 3}, {"product": "C=C/C(=C\\N)C(S)CC.Cl", "reaction_energy": 70, "barrier": 233, "error": 3, "type": "loss of hydrogen chloride"}, {"product": "CC[C@@H]1S[C@@H](C)[C@@H]1[C@H](N)Cl", "reaction_energy": -28, "barrier": 286, "error": 9}, {"product": "CC[C@H](S)[C@]1(CC)N[C@@H]1Cl", "reaction_energy": 54, "barrier": 349, "error": 3}]}


{"reactant": "C/C=N/C=C(\\N)N(C)CC", "reactions_kj_mol": [{"product": "CC/N=C\\C(=N)N(C)CC", "reaction_energy": 11, "barrier": 170, "error": 3, "type": "[1,5] hydrogen shift"}, {"product": "C/C=N/C=C(\\[NH-])[NH+](C)CC", "reaction_energy": 160, "barrier": 211, "error": 3, "type": "[1,3] hydrogen shift"}, {"product": "C/C=N/C/C(N)=N\\C.C=C", "reaction_energy": 83, "barrier": 236, "error": 3, "type": "loss of ethylene"}]}